[R]C(=S)CC(F)(F)F ([1,3] hydrogen shift): computed barriers for 5 substituents R (electronic energies, gas phase; closed-shell steps only; lowest routes found; from a machine-learned potential, ±0.6 kcal/mol)

R = tert-butyl: CC(C)(C)C(=S)CC(F)(F)F → CC(C)(C)/C(S)=C/C(F)(F)F

| R | barrier (kcal/mol) | reaction energy (kcal/mol) |
|---|---|---|
| tert-butyl | 57.0 | 2.5 |
| dimethylphosphino | 58.1 | 4.2 |
| H | 59.4 | 0.9 |
| silyl | 60.4 | 1.0 |
| chloromethyl | 63.2 | 4.1 |